Computed reactions, easiest found (gas phase, electronic energies; reactants and products apart; closed-shell steps only)

From CC/C=C\[N+](=O)[O-].Cl
→ CCC(Cl)/C=[N+](/[O-])O: Ea = 75 ± 2 kJ/mol, ΔE -27 ± 2 kJ/mol
→ CCC(Cl)C[N+](=O)[O-]: Ea = 173 ± 2 kJ/mol, ΔE -86 ± 2 kJ/mol


From OC1(O)CCNOC1
→ O.O=C1CCNOC1: Ea = 192 ± 2 kJ/mol, ΔE 45 ± 2 kJ/mol
→ [O-][NH+]1CCC(O)(O)C1: Ea = 247 ± 9 kJ/mol, ΔE 72 ± 2 kJ/mol
→ NCCC(O)(O)C=O: Ea = 255 ± 9 kJ/mol, ΔE -138 ± 2 kJ/mol
→ N=CCC(O)(O)CO: Ea = 256 ± 9 kJ/mol, ΔE -117 ± 2 kJ/mol
→ O.OC1=CCNOC1: Ea = 311 ± 2 kJ/mol, ΔE 85 ± 2 kJ/mol
→ O.OC1=CONCC1: Ea = 316 ± 2 kJ/mol, ΔE 92 ± 2 kJ/mol
→ CCNOCC(=O)O: Ea = 339 ± 2 kJ/mol, ΔE -7 ± 2 kJ/mol


From Br.CP(C)/C=C/[N+](=O)[O-]
→ CP(C)C(Br)/C=[N+](/[O-])O: Ea = 53 ± 3 kJ/mol, ΔE -27 ± 3 kJ/mol
→ CP(C)/C=C/N(O)OBr: Ea = 97 ± 3 kJ/mol, ΔE 88 ± 3 kJ/mol
→ CP(C)C(Br)C[N+](=O)[O-]: Ea = 159 ± 3 kJ/mol, ΔE -83 ± 3 kJ/mol
→ CP(C)/C=C/N=O.OBr: Ea = 194 ± 9 kJ/mol, ΔE 109 ± 3 kJ/mol


From OC#CCPO
→ C=C=CO.O=P: Ea = 113 ± 2 kJ/mol, ΔE 93 ± 2 kJ/mol
→ O/C=C1\CP1O: Ea = 225 ± 9 kJ/mol, ΔE -76 ± 2 kJ/mol
→ O=C=CCPO: Ea = 260 ± 2 kJ/mol, ΔE -115 ± 2 kJ/mol


From C=C1[C@H](C)[C@H](Br)N1C
→ C=C(Br)C(C)/C=N/C: Ea = 219 ± 2 kJ/mol, ΔE -10 ± 2 kJ/mol


From CNBC(C)OCCO
→ BNC.C=COCCO: Ea = 264 ± 3 kJ/mol, ΔE 119 ± 3 kJ/mol
→ C=CBNC.OCCO: Ea = 280 ± 3 kJ/mol, ΔE 51 ± 3 kJ/mol
→ CNB[C@H](C)O[C@H](C)O: Ea = 399 ± 3 kJ/mol, ΔE -47 ± 3 kJ/mol
→ C=O.CNBC(C)OC: Ea = 420 ± 3 kJ/mol, ΔE 83 ± 3 kJ/mol


From CP/C=C(/C)S.C[C@@H]1S[C@H](N)S1
→ CP[C@H](N[C@@H]1S[C@H](C)S1)[C@@H](C)S: Ea = 258 ± 4 kJ/mol, ΔE -43 ± 4 kJ/mol


From CS/C=C/[N+](=O)[O-].Cl
→ CSC(Cl)C[N+](=O)[O-]: Ea = 128 ± 2 kJ/mol, ΔE -65 ± 2 kJ/mol
→ CS/C=C/Cl.O=NO: Ea = 218 ± 2 kJ/mol, ΔE 10 ± 2 kJ/mol
→ CSCC(Cl)[N+](=O)[O-]: Ea = 228 ± 2 kJ/mol, ΔE -56 ± 2 kJ/mol


From CCC1C(C)=C1O
→ CC/C=C(/C)[C]O: Ea = 117 ± 1 kJ/mol, ΔE 31 ± 1 kJ/mol
→ CCCC(C)=C=O: Ea = 240 ± 1 kJ/mol, ΔE -157 ± 1 kJ/mol
→ CC[C@H]1C(=O)[C@H]1C: Ea = 281 ± 1 kJ/mol, ΔE -80 ± 1 kJ/mol
→ CC.CC1=CC1=O: Ea = 330 ± 1 kJ/mol, ΔE 12 ± 1 kJ/mol


From ClC1C=C[C]O1.N/C=C(/N)CCl
→ N[C@H]1[C@]2(C=C[C@@H](Cl)O2)[C@@]1(N)CCl: Ea = -7 ± 4 kJ/mol, ΔE -247 ± 4 kJ/mol
→ N/C=C(\CCl)N[C@H]1C=C[C@H](Cl)O1: Ea = 12 ± 4 kJ/mol, ΔE -275 ± 4 kJ/mol
→ N/C(=C/N[C@H]1C=C[C@H](Cl)O1)CCl: Ea = 78 ± 4 kJ/mol, ΔE -274 ± 4 kJ/mol


From CONC#CN.NC1=NOS1
→ CON=C=CN.N=C1NOS1: Ea = 47 ± 3 kJ/mol, ΔE -31 ± 3 kJ/mol


From CCC(=C=C(C)C)C(Br)=C=O
→ CCC1=C(Br)C(=O)C1=C(C)C: Ea = 75 ± 3 kJ/mol, ΔE -88 ± 3 kJ/mol
→ C=C(C)C1=C(CC)C1(Br)C=O: Ea = 237 ± 3 kJ/mol, ΔE 12 ± 3 kJ/mol
→ CC/C(C1=C(C)C1)=C(\Br)C=O: Ea = 256 ± 3 kJ/mol, ΔE 42 ± 3 kJ/mol
→ CC#C/C(CC)=C(/Br)C(C)=O: Ea = 278 ± 3 kJ/mol, ΔE -36 ± 3 kJ/mol